Isomers by computed energy, kcal/mol (gas phase, no zero-point energy; best shapes found; from a machine-learned potential, ±0.6 kcal/mol)

isomer,energy
CC(=O)C(F)SCN,0.0
C/C(O)=C(\F)SCN,6.0
C=C(O)C(F)SCN,10.8
CC(=O)C(F)[NH2+]C[S-],25.5